Easiest reactions found, calculated (electronic energies, gas phase; reactants and products apart; ±3 kJ/mol)

Start: C#CC#CC.FB(F)F

| product | barrier (kJ/mol) | reaction energy (kJ/mol) | kind |
|---|---|---|---|
| CC#C/C(F)=C/B(F)F | 147 | 17 |  |
| C#C/C(B(F)F)=C(\C)F | 150 | 20 |  |
| CC#C/C(=C/F)B(F)F | 171 | 26 |  |
| CC#CC#CB(F)F.F | 196 | 93 |  |
| CC(F)=C=C=CB(F)F | 229 | 49 |  |
| CC(=C=C=CF)B(F)F | 247 | 72 |  |


Start: O=CCCC(=O)c1cccs1

| product | barrier (kJ/mol) | reaction energy (kJ/mol) | kind |
|---|---|---|---|
| OC1(c2cccs2)CC=CO1 | 183 | 39 |  |
| OC1CC=C(c2cccs2)O1 | 193 | 24 |  |
| O=C1CC=COC12CC=CS2 | 267 | 85 |  |
| O=C(C/C=C/O)c1cccs1 | 298 | 42 | [1,3] hydrogen shift |
| C=CC=O.O[C]c1cccs1 | 316 | 340 |  |
| O=CCCC(=O)C=C=CC=S | 461 | 199 |  |
| C=C=CC(=S)C(=O)CCC=O | 498 | 217 |  |